Isomers by computed energy, kcal/mol (electronic energies, gas phase; best shapes found; from a machine-learned potential, ±0.5 kcal/mol)

FC1=CCC=C1  0
FC1=CC=CC1  1
FC1C=CC=C1  5